Lowest calculated barriers found (gas phase, electronic energies; reactants and products apart; closed-shell steps only; machine-learned potential)

# C=CN(S)CC.C=N/C=C/S

| product | reaction energy (kcal/mol) | barrier (kcal/mol) | kind |
|---|---|---|---|
| C=NC(C=S)CCN(S)CC | -16.7 ± 0.8 | 27.2 ± 0.8 | addition |
| C=N/C=C(/S)C(C)N(S)CC | -23.7 ± 0.8 | 54.0 ± 0.8 | addition |

# C[BH-](C#N)[O+](C)C(S)=C=O

| product | reaction energy (kcal/mol) | barrier (kcal/mol) | kind |
|---|---|---|---|
| C[BH-]1C=NSC(=C=O)[O+]1C | +18.2 ± 0.7 | 78.8 ± 0.7 |  |

# CN(C)[C@H](Br)[C@]1(C)CN1

| product | reaction energy (kcal/mol) | barrier (kcal/mol) | kind |
|---|---|---|---|
| CCC(=N)C(Br)N(C)C | -17.5 ± 0.6 | 73.8 ± 2.1 |  |
| CC[C@@]1([C@@H](Br)NC)CN1 | -6.4 ± 0.6 | 111.7 ± 2.1 |  |

# C1OC2NOC1=NO2

| product | reaction energy (kcal/mol) | barrier (kcal/mol) | kind |
|---|---|---|---|
| N=COCC(=O)N=O | -72.4 ± 2.1 | 6.0 ± 0.6 |  |

# CSOO[C@H](C)[C@@H](N)O

| product | reaction energy (kcal/mol) | barrier (kcal/mol) | kind |
|---|---|---|---|
| CSOOC(C)C=O.N | +12.4 ± 0.6 | 45.2 ± 0.6 | loss of ammonia |
| CSOOC(C)C=N.O | +14.8 ± 0.6 | 59.9 ± 0.6 | loss of water |

# CN1C=NOC1.N/C(F)=C\[SiH3]

| product | reaction energy (kcal/mol) | barrier (kcal/mol) | kind |
|---|---|---|---|
| CN1CON[C@H]1[C@H]([SiH3])C(=N)F | -13.6 ± 0.8 | 24.5 ± 0.8 | addition |
| CN1CONC1N/C(F)=C\[SiH3] | -3.2 ± 0.8 | 36.5 ± 0.9 | addition |

# C[C@H]1CC2=NCC[C@H]21

| product | reaction energy (kcal/mol) | barrier (kcal/mol) | kind |
|---|---|---|---|
| C=C=NCC/C=C\C | +13.2 ± 0.6 | 45.0 ± 0.6 |  |
| C=CCC1=CCCN1 | -7.0 ± 0.6 | 48.0 ± 0.6 |  |
| C=N[C@@H]1C[C@H](C)C1=C | +13.6 ± 0.6 | 76.2 ± 0.6 |  |
| C1=CCCN=1.C=CC | +79.8 ± 2.1 | 77.8 ± 2.1 | retro-[2+2] cycloaddition |
| C[C@H]1C=C2NCC[C@H]21 | +12.0 ± 0.6 | 84.9 ± 0.6 | [1,3] hydrogen shift |

# N#CC(O)(F)OBr

| product | reaction energy (kcal/mol) | barrier (kcal/mol) | kind |
|---|---|---|---|
| F.N#CC(=O)OBr | -2.0 ± 0.5 | 38.4 ± 0.5 | loss of hydrogen fluoride |
| N#CC(=O)F.OBr | +6.4 ± 0.5 | 42.8 ± 0.5 |  |
| FBr.N#CC(=O)O | +4.9 ± 0.5 | 55.8 ± 2.1 |  |
| C#N.O=C(F)OBr | -2.3 ± 0.5 | 60.8 ± 0.5 | loss of hydrogen cyanide |

# C=C(C)C(C)(O)C#CC

| product | reaction energy (kcal/mol) | barrier (kcal/mol) | kind |
|---|---|---|---|
| C=C(C)C(=C)C#CC.O | +7.8 ± 0.4 | 69.8 ± 0.4 | loss of water |
| C#CC.CC=C=C(C)O | +35.6 ± 0.4 | 70.5 ± 0.4 |  |
| C=C(C)C1(C)O/C1=C/C | +4.0 ± 0.4 | 76.3 ± 0.4 |  |
| C#CC.C=C(C)C(C)=O | +8.6 ± 0.4 | 77.9 ± 0.4 |  |
| C=CC.CC#CC(C)=O | +11.8 ± 0.4 | 88.4 ± 0.4 | loss of propene |
| C.C=C(C)C(=O)C#CC | +4.9 ± 0.4 | 89.2 ± 0.4 | loss of methane |

# CCC1=NC(C)OCC1

| product | reaction energy (kcal/mol) | barrier (kcal/mol) | kind |
|---|---|---|---|
| C=C(CC)/N=C/C.C=O | +36.7 ± 0.6 | 52.1 ± 0.6 | retro-[4+2] cycloaddition |
| C=C/N=C(/CC)CCO | +20.0 ± 0.6 | 68.3 ± 0.6 |  |
| C=C/C(CC)=N\C(C)O | +14.5 ± 0.6 | 69.9 ± 0.7 |  |
| C/C=C1/CCOC(C)N1 | +6.4 ± 0.6 | 71.2 ± 0.6 | [1,3] hydrogen shift |
| C=COCCC(=N)CC | +20.3 ± 0.6 | 73.6 ± 0.6 |  |
| C.CCC1=CCOC=N1 | +17.7 ± 0.6 | 78.9 ± 0.6 | loss of methane |

# C=CP(CC)C(N)(O)N=N

| product | reaction energy (kcal/mol) | barrier (kcal/mol) | kind |
|---|---|---|---|
| CC/P=C/CN/N=C(/N)O | -13.6 ± 0.7 | 26.3 ± 0.7 | [3,3] sigmatropic shift |
| C=CP(CC)C(=O)N=N.N | +10.8 ± 0.7 | 36.1 ± 0.7 | loss of ammonia |
| C/C=P\CC.N=NC(=N)O | +15.2 ± 0.7 | 48.6 ± 0.7 |  |
| C/C=P/CC.N=NC(=N)O | +14.7 ± 0.7 | 49.1 ± 0.7 |  |
| C=CP(CC)C(=N)O.N=N | +11.5 ± 0.7 | 53.8 ± 0.7 |  |

# C=C1O[C@H]2O[C@@]12Br

| product | reaction energy (kcal/mol) | barrier (kcal/mol) | kind |
|---|---|---|---|
| C=C1OC(Br)C1=O | -33.8 ± 0.5 | 21.3 ± 0.5 |  |
| O=CC1(Br)CC1=O | -26.4 ± 0.5 | 23.5 ± 0.5 |  |
| C=C=C(Br)OC=O | -26.8 ± 0.5 | 53.1 ± 0.5 |  |